Isomers, calculated energies in kcal/mol (gas phase, electronic energies; best shapes found; machine-learned potential, ±0.6 kcal/mol)

isomer,energy
O=C1C=CCNC1(F)S,0.0
O[C@@]12C=CCN[C@]1(F)S2,9.9
OC1=C=CCNC1(F)S,50.0

---

isomer,energy
O=C[C@@H](CCl)[C@@H]1CN1,0.0
NC/C=C1\COC1Cl,8.1
OC/C(=C/Cl)C1CN1,9.2
Cl[C@@H]1OC[C@H]1[C@@H]1CN1,16.6

---

isomer,energy
COC[C@@H]1N=C[C@H](O)O1,0.0
CO[C@@H]1[C@@H](OC=O)N1C,15.6
CO[C@@H]1[C@H]2O[C@@H](O)CN12,15.7
CO[C@@H]1[C@@H](O)N1CC=O,24.5

---

isomer,energy
C=N/C=C/NC(C)=S,0.0
CC1=NC2CN2CS1,6.6
C=NCC1N=C(C)S1,8.3
C=NC/C=N/C(C)=S,10.8

---

isomer,energy
CC1C=CB(O)O1,0.0
C=C/C=C\B(O)O,11.3
OB(O)C1C=CC1,21.8
OB1CC=CC1O,42.4
C=CCC1OB1O,46.0

---

isomer,energy
O=c1cc(CCl)cc[nH]1,0.0
Oc1cc(CCl)ccn1,0.0
O=C1CC(CCl)=CC=N1,23.1
OC1=NC=C=C(CCl)C1,70.7

---

isomer,energy
C=CC(O)(CC)C(C)=O,0.0
C=C1OCCC1(O)CC,2.5
CC[C@@]1(C(C)=O)O[C@@H]1C,9.0
C=CC(O)(CC)C(=C)O,14.0

---

isomer,energy
CC=C=C(C)CCC(C)=O,0.0
C=C(C)O/C(=C\C)C(=C)C,3.4
C=C(C)OC1=C(C)CC1C,12.6

---

isomer,energy
C=C(OC)/C(=N/C)OC,0.0
C=C(OC)C(C=N)OC,1.8
C=C(OC)C1(OC)CN1,14.4

---

isomer,energy
C=CC(=C)C(C)Br,0.0
C[C@H]1C(=CBr)[C@@H]1C,18.7
C[C@@H](Br)C1=C[C@@H]1C,31.5
CC1C=C1CCBr,32.7